[1,3] hydrogen shift, calculated reaction energy and barrier (electronic energies, gas phase; closed-shell steps only; ±0.6 kcal/mol)

reaction energy, barrier in kcal/mol
C=C1CCC(N)=CC1F → C=C1CC=C([NH3+])[CH-]C1F: 62, 79
C=NC/C=C/N → C=NCCC=N: -2, 66
CC(F)C1=NCCS1 → C/C(F)=C1\NCCS1: 13, 73
CC1(S)C=CCC1=O → CC1(S)C=CC=C1O: 9, 75
CNCC(=O)[BH2-]/[S+]=C/C(=O)ON → CNCC(=O)BSCC(=O)ON: -35, 25
CC(=O)[SiH2]CC=C=O → C=C(O)[SiH2]CC=C=O: 6, 67